Calculated reactions, lowest barriers found (gas phase, no zero-point energy; reactants and products apart; closed-shell steps only; from a machine-learned potential)

**C[C@@]1(Cl)O[C@@H]1S.N=CCO[C-]1C2O[S+]12**
1. C[C@@]1(Cl)O[C@@]1(S)[C@@H](N)CO[C-]1C2O[S+]12; Ea = 287 ± 4 kJ/mol   energy change -93 ± 4 kJ/mol

**CC1OCC2=C1OO2**
1. CC1OCC(=O)C1=O; Ea = 36 ± 9 kJ/mol   energy change -475 ± 1 kJ/mol

**CC[SiH2]COC**
1. CC[SiH](C)OC; Ea = 267 ± 2 kJ/mol   energy change -199 ± 2 kJ/mol
2. CCC[SiH2]OC; Ea = 285 ± 2 kJ/mol   energy change -151 ± 2 kJ/mol
3. CC[SiH]1COC1.[H][H]; Ea = 357 ± 2 kJ/mol   energy change 132 ± 2 kJ/mol
4. COC[SiH]1CC1.[H][H]; Ea = 396 ± 2 kJ/mol   energy change 190 ± 2 kJ/mol